Easiest reactions found, calculated (electronic energies, gas phase; products apart; from a machine-learned potential, ±0.7 kcal/mol)

reaction, barrier, reaction energy (kcal/mol)
C=CC(C)C(=C)OCNC>>C=CC(C)C(C)=O.C=NC,34.7,3.6
C=CC(C)C(=C)OCNC>>C=CC(C)C(=C)O.C=NC,46.5,15.5
C=CC(C)C(=C)OCNC>>C=C=C(C)C=C.CNCO,78.3,28.4
C=CC(C)C(=C)OCNC>>C=C1O[C@@H](NC)CC[C@H]1C,108.1,-22.0